Computed reactions, easiest found (gas phase, no zero-point energy; reactants and products apart; closed-shell steps only; machine-learned potential)

Reactions of Cl/C(Br)=C1/CP1.N#COP1CS1

| product | reaction energy (kcal/mol) | barrier (kcal/mol) | kind |
|---|---|---|---|
| N=C(OP1CS1)C(Cl)(Br)C1=CP1 | -15 ± 1 | 41 ± 1 | addition |

Reactions of C=CC(C)C=O.CP(S)OC=S

| product | reaction energy (kcal/mol) | barrier (kcal/mol) | kind |
|---|---|---|---|
| C[C@@H](C=O)[C@@H](C)SP(C)OC=S | -22 ± 1 | 39 ± 1 | addition |
| C[C@H](C=O)[C@@H](C)SP(C)OC=S | -20 ± 1 | 43 ± 1 | addition |
| CC(C=O)CCSP(C)OC=S | -18 ± 1 | 49 ± 1 | addition |
| C=C([C@H](C)C=O)[C@@H](S)OP(C)S | -14 ± 1 | 66 ± 1 | addition |

Reactions of NCS[SiH2]N

| product | reaction energy (kcal/mol) | barrier (kcal/mol) | kind |
|---|---|---|---|
| C=S.N[SiH2]N | 20 ± 1 | 30 ± 1 |  |
| C=N.N[SiH2]S | 20 ± 1 | 41 ± 1 |  |
| N[SiH]1NCS1.[H][H] | 5 ± 1 | 57 ± 1 | loss of hydrogen |

Reactions of N#CN1CCOCC1

| product | reaction energy (kcal/mol) | barrier (kcal/mol) | kind |
|---|---|---|---|
| C=COCCN=C=N | 15 ± 1 | 71 ± 1 |  |
| C=CN(C#N)CCO | 8 ± 1 | 81 ± 1 |  |
| C=COCCNC#N | 11 ± 1 | 89 ± 1 |  |
| N#C[NH+]1[CH-]COCC1 | 78 ± 1 | 92 ± 1 | [1,2] hydrogen shift |
| C#N.C1=NCCOC1 | 18 ± 1 | 95 ± 2 | loss of hydrogen cyanide |
| N=C1C2CN1CCO2 | 29 ± 1 | 106 ± 1 |  |
| N=C1C2COCCN12 | 31 ± 1 | 107 ± 1 |  |

Reactions of CSC(CC[SiH3])C(=N)CCN

| product | reaction energy (kcal/mol) | barrier (kcal/mol) | kind |
|---|---|---|---|
| C=S.NCC/C(N)=C/CC[SiH3] | 32 ± 1 | 40 ± 1 |  |
| C=CC(=N)C(CC[SiH3])SC.N | 15 ± 1 | 61 ± 1 | loss of ammonia |
| CSCCC[SiH3].N#CCCN | 7 ± 1 | 99 ± 1 |  |
| CSCCC[SiH3].N=C=CCN | 35 ± 1 | 106 ± 1 |  |

Reactions of CC#C[C@@]1(C)CO[C@H](F)C1

| product | reaction energy (kcal/mol) | barrier (kcal/mol) | kind |
|---|---|---|---|
| CC#CC1(C)C=COC1.F | 20 ± 1 | 53 ± 1 | loss of hydrogen fluoride |
| CC#CC(C)(CF)CC=O | 8 ± 1 | 81 ± 1 |  |
| CC#CC(C)(/C=C\F)CO | 21 ± 1 | 91 ± 1 |  |
| C=C=C=C(C)COC(C)F | 25 ± 1 | 96 ± 2 |  |
| CC#C[C@H]1[C@@H](C)CO[C@@H]1F | 0 ± 1 | 125 ± 1 |  |

Reactions of CCSC(C)(F)OCS

| product | reaction energy (kcal/mol) | barrier (kcal/mol) | kind |
|---|---|---|---|
| C=S.CCSC(C)(O)F | 16 ± 1 | 44 ± 1 |  |
| C=C(OCS)SCC.F | 19 ± 1 | 46 ± 1 | loss of hydrogen fluoride |
| CCSC(C)=O.FCS | 0 ± 1 | 64 ± 1 |  |
| C=C(F)SCC.OCS | 23 ± 1 | 76 ± 1 |  |
| CC(=S)OCS.CCF | 11 ± 1 | 82 ± 1 |  |

Reactions of CC(=O)F.NCOC1C=C1

| product | reaction energy (kcal/mol) | barrier (kcal/mol) | kind |
|---|---|---|---|
| CC(O)(F)NCOC1C=C1 | -3 ± 1 | 37 ± 1 | addition |
| C[C@@H](F)O[C@@H]1C=C1OCN | 1 ± 1 | 46 ± 1 | addition |
| CC(=O)[C@@H]1[C@H](F)[C@@H]1OCN | -25 ± 1 | 50 ± 1 |  |